Calculated barriers (gas phase, electronic energies; relative to the pair in contact; ±0.5 kcal/mol)

# CS(=O)(=O)CCl.[BH4-]

| product | barrier (kcal/mol) | kind |
|---|---|---|
| CS(C)(=O)=O.[BH3-]Cl | 25 |  |
| B.C.O=S([O-])CCl | 38 | loss of methane |
| CCl.[BH3-]S(C)(=O)=O | 45 |  |
| [BH3-]C(Cl)S(C)(=O)=O.[H][H] | 55 |  |

* * *

# CC#[O+].O=[N+]([O-])CCl

| product | barrier (kcal/mol) | kind |
|---|---|---|
| CC(=[OH+])O/[N+]([O-])=C/Cl | 31 | addition |
| CO[N+](=O)CCl.[C-]#[O+] | 34 | substitution at carbon |

* * *

# C[Si](C)(C)CCl.[OH3+]

| product | barrier (kcal/mol) | kind |
|---|---|---|
| C.C[Si]1(C)C[Cl+]1.O | 5 | loss of methane |

* * *

# C=[O+]C.NC(=O)CCl

| product | barrier (kcal/mol) | kind |
|---|---|---|
| C=O.COC(=[NH2+])CCl | 9 | substitution at carbon |